Computed reactions, easiest found (gas phase, no zero-point energy; reactants and products apart; closed-shell steps only)

CNC(OC)OCO
- C/N=C\OC.OCO: barrier 42.1 ± 0.6 kcal/mol   energy change 13.3 ± 0.6 kcal/mol
- C=O.CNC(O)OC: barrier 49.9 ± 0.6 kcal/mol   energy change 15.7 ± 0.6 kcal/mol  (loss of formaldehyde)
- C/N=C/OCO.CO: barrier 56.3 ± 0.6 kcal/mol   energy change 9.3 ± 0.6 kcal/mol  (loss of methanol)
- CNC.O=COCO: barrier 74.4 ± 0.6 kcal/mol   energy change -2.5 ± 0.6 kcal/mol  (loss of dimethylamine)
- CNC=O.COCO: barrier 78.7 ± 0.6 kcal/mol   energy change -2.7 ± 0.6 kcal/mol
C=NC(/C=C(/C)N)=C(/C)F
- CC1=C/C(=C(\C)F)NCN1: barrier 51.7 ± 0.7 kcal/mol   energy change -14.2 ± 0.7 kcal/mol
- CC(=N)C1CN/C1=C(/C)F: barrier 53.5 ± 0.7 kcal/mol   energy change 7.6 ± 0.7 kcal/mol
- C/N=C1\C(=C(/C)N)C1(C)F: barrier 75.4 ± 2.1 kcal/mol   energy change 27.2 ± 0.7 kcal/mol
- CC1=CC(C(C)F)=NCN1: barrier 77.0 ± 0.8 kcal/mol   energy change -20.9 ± 0.7 kcal/mol
C=C(N)C(=O)F.CC(=O)SCCl
- CC(O)(CC(=N)C(=O)F)SCCl: barrier 28.3 ± 0.8 kcal/mol   energy change -0.9 ± 0.8 kcal/mol  (addition)
- C=C(NC(C)=O)C(=O)F.SCCl: barrier 36.9 ± 0.8 kcal/mol   energy change -4.5 ± 0.8 kcal/mol
- CC1(SCCl)OCC(N)=C(F)O1: barrier 41.1 ± 0.9 kcal/mol   energy change 17.6 ± 0.8 kcal/mol  ([4+2] cycloaddition)
- C=C(NC(C)(O)SCCl)C(=O)F: barrier 42.8 ± 0.8 kcal/mol   energy change -0.4 ± 0.8 kcal/mol  (addition)
- C=C(OC(O)(F)C(=C)N)SCCl: barrier 45.0 ± 0.8 kcal/mol   energy change 21.2 ± 0.8 kcal/mol  (addition)
- CC(OCC(=N)C(=O)F)SCCl: barrier 48.1 ± 0.8 kcal/mol   energy change 8.9 ± 0.8 kcal/mol  (addition)
- N/C(CCC(=O)SCCl)=C(/O)F: barrier 61.8 ± 0.8 kcal/mol   energy change 2.0 ± 0.8 kcal/mol  (addition)
- CC(=O)SC(Cl)C/C(N)=C(\O)F: barrier 65.6 ± 0.8 kcal/mol   energy change 0.2 ± 0.8 kcal/mol  (addition)
- C=C(N)C(O)(F)CC(=O)SCCl: barrier 80.7 ± 2.2 kcal/mol   energy change -1.3 ± 0.8 kcal/mol  (addition)
C/N=C(S)/C(C)=C\N
- CN/C(S)=C(/C)C=N: barrier 10.0 ± 0.6 kcal/mol   energy change 5.0 ± 0.6 kcal/mol  ([1,5] hydrogen shift)
- CN=C=C(C)C=N.S: barrier 39.8 ± 0.6 kcal/mol   energy change 32.1 ± 0.6 kcal/mol  (loss of hydrogen sulfide)
C/C=C(/N)O[C]C1=NC1
- CC1C(=[NH2+])O/C1=C1\C[N-]1: barrier 24.8 ± 0.6 kcal/mol   energy change -7.7 ± 0.7 kcal/mol  (ring closure (ring of 4))
C[C@@H]1CC[C@@]1(O)CCl
- CCCCC(=O)CCl: barrier 77.0 ± 0.6 kcal/mol   energy change -10.7 ± 0.6 kcal/mol
- CCC(C)C(=O)CCl: barrier 78.6 ± 0.6 kcal/mol   energy change -11.2 ± 0.6 kcal/mol
- CC1CCC1=O.CCl: barrier 91.6 ± 0.6 kcal/mol   energy change 13.3 ± 0.6 kcal/mol  (loss of chloromethane)
CC(=N)C(Cl)Cl.COC(Cl)SS
- COC(Cl)SSC(C)=N.ClCCl: barrier 70.2 ± 0.8 kcal/mol   energy change -3.7 ± 0.8 kcal/mol
- C.COC(Cl)SSC(=N)C(Cl)Cl: barrier 78.9 ± 0.8 kcal/mol   energy change -0.1 ± 0.8 kcal/mol
C=C1CC(P)(C=O)O1
- O=CC1(P)CC(=O)C1: barrier 39.1 ± 2.1 kcal/mol   energy change -18.6 ± 0.6 kcal/mol  ([1,3] shift of a group)
- C=C(O)CC(=P)C=O: barrier 49.1 ± 0.6 kcal/mol   energy change -16.6 ± 0.6 kcal/mol
- C=C1C[C@@]2(O1)P[C@H]2O: barrier 49.5 ± 2.1 kcal/mol   energy change 11.0 ± 0.6 kcal/mol